Computed reactions and barriers (gas phase, no zero-point energy; relative to separate molecules; machine-learned potential, ±4 kJ/mol)

reactant: C=C[CH:4]=[CH2:3].NC(=O)[c:1]1cc[cH:2][nH]1
product: C=C[C@H:4]1[C@:1]2(C(N)=O)C=C[C@@H:2](N2)[CH2:3]1
bonds: formed C1–C4, C2–C3
reaction energy: +5 kJ/mol
barrier: 122 kJ/mol

reactant: C(C=[CH2:4])=[CH2:3].NC(=O)[c:2]1[nH]cc[cH:1]1
product: NC(=O)[C@@:2]12NC=C[C@@H:1]1[CH2:4]C=C[CH2:3]2
bonds: formed C1–C4, C2–C3
reaction energy: -57 kJ/mol
barrier: 137 kJ/mol

reactant: C=C[CH:3]=C.NC(=O)[c:1]1cc[cH:2][nH]1
product: C=C[C:3](=C)[C@@H:2]1C=C[C@@H:1](C(N)=O)N1
bonds: broken C3–H4; formed C1–H4, C2–C3
reaction energy: +24 kJ/mol
barrier: 269 kJ/mol

reactant: C=C[CH:2]=[CH2:3].NC(=O)c1ccc[nH:1]1
product: C=C[CH2:2][CH2:3][n:1]1cccc1C(N)=O
bonds: broken N1–H4; formed N1–C3, H4–C2
reaction energy: -67 kJ/mol
barrier: 278 kJ/mol

reactant: C=C[CH:3]=[CH2:4].NC(=O)[c:2]1c[cH:1]c[nH]1
product: C=C[CH2:3][CH2:4][C:2]1(C(N)=O)C=[C:1]=CN1
bonds: broken C1–H5; formed C2–C4, H5–C3
reaction energy: +231 kJ/mol
barrier: 408 kJ/mol